Calculated barriers (gas phase, electronic energies; machine-learned potential, ±0.09 eV)

CC(C)O/C(CS)=N\N
* CC(C)[NH2+]/N=C(\[O-])CS, barrier 2.30 eV